Isomers by computed energy, kcal/mol (electronic energies, gas phase; best shapes found; from a machine-learned potential)

| isomer | energy |
|---|---|
| CC1CC=C(CO)CC1 | 0.0 |
| C=C[C@@H]1CCCC[C@H]1O | 2.2 ± 0.4 |
| C=C[C@@H]1CC[C@H](C)[C@H]1O | 5.2 ± 0.4 |
| C=C1[C@@H](CO)CC[C@H]1C | 6.3 ± 0.4 |
| C=C1CC[C@@H](CO)[C@@H]1C | 6.5 ± 0.4 |
| OCC1CC=CCCC1 | 8.5 ± 0.4 |
| C=CCCC1CCOC1 | 17.5 ± 0.4 |
| C=CC1CCCCOC1 | 18.0 ± 0.4 |
| C=CCCC(C=C)CO | 25.6 ± 0.4 |
| C=CCC[C@@H]1CO[C@H]1C | 31.6 ± 0.4 |

| isomer | energy |
|---|---|
| CC(=O)N1CC[C@@H](Br)[C@H]1O | 0.0 |
| CC(=O)NCCC(Br)C=O | 5.2 ± 0.7 |
| CC1=NCC[C@@H](Br)[C@H](O)O1 | 19.5 ± 0.7 |
| C/C(O)=N\CCC(Br)C=O | 20.8 ± 0.7 |
| CC1(O)NCCC(Br)=CO1 | 29.0 ± 0.7 |
| C=C(O)NCCC(Br)C=O | 32.7 ± 0.7 |

| isomer | energy |
|---|---|
| O=[N+]([O-])O[C@@H]1C[C@H](C2CC2)CO1 | 0.0 |
| C1C[C@@H]2ON(O1)O[C@@H]1C[C@H]2CO1 | 2.9 ± 0.8 |
| ON1O[C@@H]2C[C@H](C3CC3)[C@@H](O2)O1 | 14.1 ± 0.9 |

| isomer | energy |
|---|---|
| CC1=NCC(=N)CC1 | 0.0 |
| C=NC(C)(C#N)CC | 6.7 ± 0.6 |
| C=NC1(C)CCC1=N | 27.8 ± 0.6 |

| isomer | energy |
|---|---|
| NC(=O)[C@@H]1CO[C@@H](C(=O)OO)C1 | 0.0 |
| C=C(CC(O)C(=O)OO)C(N)=O | 6.2 ± 0.8 |
| N=C(O)[C@@H]1CO[C@@H](C(=O)OO)C1 | 12.7 ± 0.8 |
| NC(=O)C(C=O)C/C=C(\O)OO | 18.0 ± 0.8 |
| NC(=O)C1CO/C(=C(/O)OO)C1 | 25.7 ± 0.8 |

| isomer | energy |
|---|---|
| CC1CCN(O)C1(C)C | 0.0 |
| C=C(C)C(C)CCNO | 16.4 ± 0.6 |
| CCC(C)C(C)(C)N=O | 16.9 ± 0.6 |
| CC(C)C(C)CCN=O | 19.9 ± 0.6 |